Calculated reactions, lowest barriers found (gas phase, no zero-point energy; reactants and products apart; closed-shell steps only)

From O=C(O)C[C@H]1C[C@H]1Cl
- C=CC(Cl)CC(=O)O: ΔE -6.6 ± 0.6 kcal/mol; Ea = 56.5 ± 2.1 kcal/mol
- C=C(CCl)CC(=O)O: ΔE -8.6 ± 0.6 kcal/mol; Ea = 70.5 ± 0.6 kcal/mol
- C[C@H]1C[C@H]1Cl.O=C=O: ΔE -4.9 ± 0.6 kcal/mol; Ea = 76.8 ± 0.6 kcal/mol  (loss of carbon dioxide)
- O.O=C=C[C@H]1C[C@H]1Cl: ΔE 38.4 ± 0.6 kcal/mol; Ea = 78.4 ± 0.6 kcal/mol  (loss of water)
- O=C(O)CC/C=C\Cl: ΔE -8.2 ± 0.6 kcal/mol; Ea = 78.8 ± 0.6 kcal/mol
- Cl.O=C(O)CC1C=C1: ΔE 42.9 ± 0.6 kcal/mol; Ea = 78.9 ± 0.6 kcal/mol  (loss of hydrogen chloride)

From C/C=N/CC=N.NC1=CCCP1
- C[C@H](NCC=N)[C@H]1CCPC1=N: ΔE -18.8 ± 0.8 kcal/mol; Ea = 18.0 ± 0.8 kcal/mol  (addition)
- C[C@H](/N=C/C=N)[C@@H]1CCP[C@H]1N: ΔE -17.5 ± 0.8 kcal/mol; Ea = 23.6 ± 0.9 kcal/mol  (addition)
- C/C=N/C[C@H](N)[C@@H]1CCPC1=N: ΔE -21.6 ± 0.8 kcal/mol; Ea = 27.1 ± 0.8 kcal/mol  (addition)
- C/C=N/C[C@H](N)[C@]1(N)C=CCP1: ΔE -19.2 ± 0.8 kcal/mol; Ea = 34.7 ± 0.9 kcal/mol  (addition)
- CCN(CC=N)C1CCPC1=N: ΔE -6.9 ± 0.8 kcal/mol; Ea = 49.9 ± 0.8 kcal/mol  (addition)

From NCC[C@H](N)[C@@H]1CO1
- CC(=O)C(N)CCN: ΔE -28.9 ± 0.6 kcal/mol; Ea = 65.3 ± 2.1 kcal/mol
- NCC/C(N)=C\CO: ΔE -17.4 ± 0.6 kcal/mol; Ea = 65.5 ± 0.6 kcal/mol
- C=C[C@H](N)[C@@H]1CO1.N: ΔE 15.4 ± 0.6 kcal/mol; Ea = 69.8 ± 0.6 kcal/mol  (loss of ammonia)

From NC(N)CB(O)O
- N.N=CCB(O)O: ΔE 11.8 ± 0.5 kcal/mol; Ea = 55.6 ± 0.5 kcal/mol  (loss of ammonia)
- NC1CB(O)N1.O: ΔE 36.7 ± 0.5 kcal/mol; Ea = 56.9 ± 0.5 kcal/mol  (loss of water)
- N.N/C=C/B(O)O: ΔE 13.6 ± 0.5 kcal/mol; Ea = 67.2 ± 0.5 kcal/mol  (loss of ammonia)
- CB(O)O.N=CN: ΔE 15.1 ± 0.5 kcal/mol; Ea = 71.5 ± 0.5 kcal/mol

From C/N=C/[C@H]1N[C@H]1F
- C/N=C/[CH-]/[NH+]=C/F: ΔE 14.1 ± 0.5 kcal/mol; Ea = 41.2 ± 0.5 kcal/mol  (ring opening)
- C/N=C/C/N=C/F: ΔE -13.2 ± 0.5 kcal/mol; Ea = 61.5 ± 0.5 kcal/mol
- C/N=C/C1C=N1.F: ΔE 20.7 ± 0.5 kcal/mol; Ea = 64.1 ± 0.5 kcal/mol  (loss of hydrogen fluoride)

From C=C(CC)C(=N)N(F)CO
- C=C(CC)/C(N)=N\F.C=O: ΔE 15.3 ± 0.7 kcal/mol; Ea = 40.0 ± 0.7 kcal/mol  (loss of formaldehyde)
- C=C(CC)/C(N)=N/F.C=O: ΔE 8.3 ± 0.7 kcal/mol; Ea = 43.3 ± 0.7 kcal/mol  (loss of formaldehyde)
- C=C(CC)C(=N)/N=C\O.F: ΔE -49.5 ± 0.7 kcal/mol; Ea = 53.7 ± 0.7 kcal/mol  (loss of hydrogen fluoride)
- C=C(CC)C1=NN1.C=O.F: ΔE 32.6 ± 0.7 kcal/mol; Ea = 54.0 ± 0.7 kcal/mol
- C=C(CC)C(=N)NF.C=O: ΔE 25.0 ± 0.7 kcal/mol; Ea = 57.3 ± 0.7 kcal/mol  (loss of formaldehyde)
- C=C(CC)/C(=N\F)NCO: ΔE -6.2 ± 0.7 kcal/mol; Ea = 62.9 ± 0.7 kcal/mol  ([1,3] shift of a group)

From COC(=O)C(N)CC(N)=O
- COC(=O)C(N)CC(=N)O: ΔE 12.8 ± 0.7 kcal/mol; Ea = 47.5 ± 0.7 kcal/mol  ([1,3] hydrogen shift)
- C=C(N)O.COC(=O)C=N: ΔE 46.2 ± 0.7 kcal/mol; Ea = 50.9 ± 0.7 kcal/mol
- COC1=C(N)CC(N)(O)O1: ΔE 37.6 ± 0.7 kcal/mol; Ea = 52.2 ± 0.7 kcal/mol
- CO[C@]1(O)OC(N)=C[C@H]1N: ΔE 28.4 ± 0.7 kcal/mol; Ea = 55.6 ± 0.7 kcal/mol
- CO[C@]1(O)OC(=N)C[C@H]1N: ΔE 20.0 ± 0.7 kcal/mol; Ea = 56.5 ± 0.7 kcal/mol
- COC(=O)C(C)N.N=C=O: ΔE 16.9 ± 0.7 kcal/mol; Ea = 91.5 ± 0.7 kcal/mol  (loss of isocyanic acid)

From CC#CCC(C)(C)ON
- C/[C-]=C1\CC(C)(C)O[NH2+]1: ΔE 40.7 ± 0.6 kcal/mol; Ea = 43.6 ± 0.6 kcal/mol  (ring closure (ring of 5))
- CC#CCC(C)(C)[NH2+][O-]: ΔE 13.8 ± 0.6 kcal/mol; Ea = 63.9 ± 2.1 kcal/mol  ([1,2] shift of a group)
- CC#CCN.CC(C)=O: ΔE -23.2 ± 0.6 kcal/mol; Ea = 66.0 ± 2.1 kcal/mol  (loss of acetone)
- C=C(C)ON.C=C=CC: ΔE 27.0 ± 0.6 kcal/mol; Ea = 66.7 ± 0.6 kcal/mol

From C=CC(=O)C(N)C#CF
- NC=C=C(F)CC=C=O: ΔE -18.1 ± 0.6 kcal/mol; Ea = 33.9 ± 0.6 kcal/mol  ([3,3] sigmatropic shift)
- C=Cc1oc(F)cc1N: ΔE -50.7 ± 0.6 kcal/mol; Ea = 37.8 ± 0.6 kcal/mol
- C=CC1OC(F)=C=C1N: ΔE -7.7 ± 0.6 kcal/mol; Ea = 39.4 ± 0.6 kcal/mol
- CC=C=O.N=CC#CF: ΔE 22.3 ± 0.6 kcal/mol; Ea = 58.4 ± 0.6 kcal/mol
- C=C/C(O)=C(\N)C#CF: ΔE 0.7 ± 0.6 kcal/mol; Ea = 64.3 ± 0.6 kcal/mol  ([1,3] hydrogen shift)

From S/N=N/C1CC1
- S=NNC1CC1: ΔE 2.7 ± 0.4 kcal/mol; Ea = 30.3 ± 0.5 kcal/mol  ([1,3] hydrogen shift)
- SN1CCC=N1: ΔE -17.4 ± 0.4 kcal/mol; Ea = 43.2 ± 2.0 kcal/mol  ([1,3] shift of a group)
- SNN=C1CC1: ΔE 16.6 ± 0.4 kcal/mol; Ea = 72.2 ± 0.4 kcal/mol  ([1,3] hydrogen shift)

From FC(F)(F)O[C@H]1C[C@H]1C1CCC1
- C/C(=C/C1CCC1)OC(F)(F)F: ΔE -10.6 ± 0.8 kcal/mol; Ea = 71.8 ± 0.8 kcal/mol
- CC(C=C1CCC1)OC(F)(F)F: ΔE -10.1 ± 0.8 kcal/mol; Ea = 73.0 ± 0.8 kcal/mol

From NOC[C@H]1CO[C@@H]1O
- NOCC(C=O)CO: ΔE -12.4 ± 0.6 kcal/mol; Ea = 40.7 ± 0.6 kcal/mol
- C=CCON.O=CO: ΔE -7.5 ± 0.6 kcal/mol; Ea = 52.5 ± 0.6 kcal/mol  (retro-[2+2] cycloaddition)
- C=O.NOC/C=C/O: ΔE 16.1 ± 0.6 kcal/mol; Ea = 58.4 ± 0.6 kcal/mol  (retro-[2+2] cycloaddition)
- NOCC1=COC1.O: ΔE 25.4 ± 0.6 kcal/mol; Ea = 73.6 ± 0.6 kcal/mol  (loss of water)
- N.O=C[C@H]1CO[C@@H]1O: ΔE -31.6 ± 0.6 kcal/mol; Ea = 73.7 ± 0.6 kcal/mol  (loss of ammonia)